Isomers, calculated energies in kJ/mol (electronic energies, gas phase; best shapes found)

| isomer | energy |
|---|---|
| NC(=O)[C@@H]1C(=O)NC(=O)[C@H]1C(F)F | 0 |
| N/C(O)=C1\C(=O)NC(=O)C1C(F)F | 63 ± 4 |
| NC(=O)[C@@H]1C(=O)N=C(O)[C@H]1C(F)F | 67 ± 4 |
| N=C(O)[C@@H]1C(=O)NC(=O)[C@H]1C(F)F | 73 ± 4 |
| NC(=O)C1C(=O)NC(O)=C1C(F)F | 84 ± 4 |
| NC(=O)C(=C=O)C(C(N)=O)C(F)F | 114 ± 4 |
| [NH2+]=C(O)[C@@H]1C([O-])=NC(=O)[C@H]1C(F)F | 210 ± 4 |

| isomer | energy |
|---|---|
| [C-]#[N+]C(N)=O | 0 |
| [C-]#[N+]NC=O | 165 ± 1 |
| O=CN1C=N1 | 251 ± 1 |

| isomer | energy |
|---|---|
| CC(=S)C(=S)C(C)N(C)O | 0 |
| CN(O)[C@@H]1C[C@@](C)(S)C1=S | 9 ± 3 |
| CC(=S)CC(C=S)N(C)O | 18 ± 3 |
| C=C(S)CC(C=S)N(C)O | 36 ± 3 |

| isomer | energy |
|---|---|
| O=C(F)OC[C@@H]1C[C@H]1O | 0 |
| O=C(F)[C@@]1(CO)C[C@H]1O | 6 ± 3 |
| O[C@@H]1C[C@@]12CO[C@@]2(O)F | 95 ± 3 |

| isomer | energy |
|---|---|
| CCP/C=C(/C)O[SiH3] | 0 |
| CCPC([SiH3])C(C)=O | 33 ± 2 |
| CCP/C([SiH3])=C(\C)O | 60 ± 2 |
| C=C(O)C([SiH3])PCC | 92 ± 2 |

| isomer | energy |
|---|---|
| NC[C@@H]1C(=O)NC(=O)[C@@H]1c1ccco1 | 0 |
| NC[C@@H]1C(=O)N=C(O)[C@@H]1c1ccco1 | 71 ± 4 |
| NCCC(C(=O)N=C=O)c1ccco1 | 84 ± 4 |

| isomer | energy |
|---|---|
| COC[C@@H]1C(=O)NC(=O)[C@H]1CC#N | 0 |
| COC[C@@H]1C(=O)N=C(O)[C@H]1CC#N | 72 ± 4 |
| COCCC(CC#N)C(=O)N=C=O | 88 ± 4 |
| COCC(=C=O)C(CC#N)C(N)=O | 134 ± 4 |
| COC[C@@H]1C(=O)NC(=O)[C@@]12CC2=N | 155 ± 4 |

| isomer | energy |
|---|---|
| C#CC[C@@H]1C(=O)NC(=O)[C@@H]1[SiH3] | 0 |
| C#CC[C@@H]1C(=O)N=C(O)[C@@H]1[SiH3] | 68 ± 3 |
| C#CCC(C[SiH3])C(=O)N=C=O | 82 ± 3 |
| O=C1N[C@@H]2OC=C=C[C@H]2[C@H]1[SiH3] | 198 ± 3 |
| O=C1N[C@@]2(O)C=C=C[C@H]2[C@H]1[SiH3] | 225 ± 3 |

| isomer | energy |
|---|---|
| O=C=CCCCC=O | 0 |
| O=C=CC1CCCO1 | 3 ± 1 |
| C#COC1CCCO1 | 142 ± 1 |
| C#COC(O)CC=C | 181 ± 1 |

| isomer | energy |
|---|---|
| CC/C=C(\C)C(C)=N | 0 |
| C=C(N)/C(C)=C/CC | 20 ± 2 |
| CCC1CC(N)=C1C | 44 ± 2 |